Calculated reactions, lowest barriers found (electronic energies, gas phase; relative to separate molecules; products apart, ions in contact; closed-shell steps only)

From C=C=C/C=C\C.COC(S)=C=S
1. C=C1C=C[C@H](C)C(=S)[C@]1(S)OC; Ea = 23.9 ± 2.2 kcal/mol   energy change -65.2 ± 0.8 kcal/mol

---

From CCSC(=S)C1CC12CC2
1. CCS/C(S)=C\CC1=CC1; Ea = 57.4 ± 0.7 kcal/mol   energy change +25.3 ± 0.7 kcal/mol
2. C=C.S=C(S)C1CC12CC2; Ea = 71.4 ± 0.7 kcal/mol   energy change +29.7 ± 0.7 kcal/mol
3. CC[S-].[S+]#CC1CC12CC2; Ea = 79.3 ± 2.1 kcal/mol   energy change +76.2 ± 2.1 kcal/mol
4. C=C(C(=S)SCC)C1CC1; Ea = 80.0 ± 2.1 kcal/mol   energy change -11.7 ± 0.7 kcal/mol
5. CCSC(=S)C1=C(CC)C1; Ea = 91.0 ± 2.1 kcal/mol   energy change +7.5 ± 0.7 kcal/mol